[1,4] shift of a group, calculated (electronic energies, gas phase; closed-shell steps only; machine-learned potential, ±0.6 kcal/mol)

(barrier, reaction energy; kcal/mol)
- CO/C(C=O)=N\S → C[SH+]/N=C(\[O-])C=O: 55.2, 7.7
- OC1([BH2-][O+]2CP2CF)CN1 → FCP1C[OH+]C2([BH2-]O1)CN2: 37.4, -9.2
- CC(C)OC#CF → C/C=[O+]/[C-]=C(\C)F: 73.4, 20.4
- C=C(C)/N=C(\Cl)ON → C/C(CCl)=N\[C]ON: 60.6, 35.1
- CC(=O)/C=C(/[O-])C[N+](=O)[O-] → CC(=O)C([O-])C(=O)CN=O: 49.4, 19.8
- CCN(C)/C=C/F → C=[N+](C)[CH-]C(C)F: 74.2, 20.0